Calculated reactions, lowest barriers found (electronic energies, gas phase; reactants and products apart; closed-shell steps only)

product, barrier, reaction energy (kJ/mol)

C=CC=C.N=C=NCC(N)=O
C=CCCC(=N)/N=C\C(N)=O	152 ± 3	-72 ± 3
C=CCCO/C(N)=C\N=C=N	203 ± 3	51 ± 3


C=NC(CCCC)C(=O)OC
C#N.CCCC/C=C(\O)OC	259 ± 3	109 ± 3
C=[NH+]/C(CCCC)=C(\[O-])OC	279 ± 3	48 ± 3
CCCCC1=NCOC1OC	286 ± 3	23 ± 3
C=N/C(CCCC)=C(/O)OC	312 ± 3	111 ± 3


[O+]#CCC1CCC1
[O+]#CC1CCCC1	107 ± 1	-93 ± 1
CCC/C=C/C#[O+]	229 ± 1	-39 ± 1
[OH+]=C1C[C@@H]2C[C@H]1C2	261 ± 1	-34 ± 1